Easiest reactions found, calculated (electronic energies, gas phase; relative to separate molecules; products apart, ions in contact; machine-learned potential, ±3 kJ/mol)

CC(O)OP.CS[C]C1=CC1

| product | barrier (kJ/mol) | reaction energy (kJ/mol) |
|---|---|---|
| CC([O-])OP.C[S+]=C=C1CC1 | 39 | +17 |

CCB1CC1(O)OC(=S)Cl

| product | barrier (kJ/mol) | reaction energy (kJ/mol) |
|---|---|---|
| C=[B-](CC)/C(O)=[O+]/C(=S)Cl | 55 | +5 |
| C=C(O)B(CC)OC(=S)Cl | 58 | -241 |
| CCB1CC1=O.O=C(S)Cl | 73 | +56 |
| C=[B-](C#[O+])CC.O=C(S)Cl | 82 | -93 |

CN(C=O)C(C)(C)C(O)O

| product | barrier (kJ/mol) | reaction energy (kJ/mol) |
|---|---|---|
| CN(C=O)C(C)(C)C=O.O | 197 | +38 |
| CN1[C@@H](O)O[C@H](O)C1(C)C | 198 | +25 |
| CNC(C)(C)C(O)OC=O | 199 | +8 |
| C/N=C\O.CC(C)=C(O)O | 316 | +133 |
| CNC(C)(C)C(O)O.[C-]#[O+] | 352 | +57 |
| CC(C)N(C)C=O.O=CO | 353 | -1 |